Calculated reactions, lowest barriers found (gas phase, no zero-point energy; products apart; closed-shell steps only; machine-learned potential, ±0.02 eV)

Reactant: C[C@@]1(F)CN[C@H]1CF
Product: C=C1CNC1CF.F
Barrier: 2.73 eV
Reaction energy: 0.87 eV

Reactant: C[C@@]1(F)CN[C@H]1CF
Product: C[C@@]1(F)CNC[C@H]1F
Barrier: 2.74 eV
Reaction energy: -0.85 eV

Reactant: C[C@@]1(F)CN[C@H]1CF
Product: CC1=C(CF)NC1.F
Barrier: 2.89 eV
Reaction energy: 0.80 eV

Reactant: C[C@@]1(F)CN[C@H]1CF
Product: C=C1NCC1(C)F.F
Barrier: 2.90 eV
Reaction energy: 0.41 eV